Easiest computed reactions found for C=NCC=O, by partner (electronic energies, gas phase; relative to separate molecules; closed-shell steps only; machine-learned potential, ±0.02 eV)

| partner | products | barrier (eV) | reaction energy (eV) |
|---|---|---|---|
| formaldehyde oxide | C=NCC1OCOO1 | -0.36 | -2.41 |
| hydrogen bromide | OC1CN1CBr | 0.80 | -0.10 |
| isoprene | C=CC(C)(C)C/N=C/C=O | 1.31 | -1.10 |
| ethanol | C=NCC(O)OCC | 1.38 | -0.72 |
| formonitrile oxide | C=NCC(=O)/C=N\O | 1.44 | -1.58 |
| trimethylamine | C=NCC(OC)N(C)C | 2.46 | -0.41 |